Addition, calculated (gas phase, no zero-point energy; relative to separate molecules; closed-shell steps only; machine-learned potential)

barrier in kcal/mol
- C/C=C(/Br)C=O.C=CC(=N)N → C=C[C@@](Br)(C=O)[C@H](C)C(=N)N: 33.5 ± 0.8
- CC1=CCC1C.O=C1[C@@H]2C(=S)[C@H]12 → C[C@@H]1C=C[C@@]1(C)[C@]1(S)[C@@H]2C(=O)[C@@H]21: 26.4 ± 0.8
- FC(Cl)C1=NC1.S=C1CC=NO1 → F[C@@H](Cl)[C@@]1(Sc2ccno2)CN1: 9.5 ± 0.9
- C=C1CSC1.CP(F)CSN → CP(F)CSNC1(C)CSC1: 55.2 ± 0.8
- FC(Cl)C1=NC1.S=C1CC=NO1 → F[C@@H](Cl)C1=CN1S[C@@H]1CC=NO1: 48.2 ± 0.8
- FC(Cl)C1=NC1.S=C1CC=NO1 → F[C@@H](Cl)C1=CN1[C@@H]1CC(=S)ON1: 41.1 ± 0.8
- C=NCNOC.CCNPCBr → CCNP(CBr)N(C)CNOC: 37.2 ± 0.8
- NC1(P)CC1.O=CCC#CF → NC1(PC(O)CC#CF)CC1: 33.9 ± 0.8
- C=CC/N=N/C.C[C@H](S)[C@@H](C)S → C/N=N/C[C@@H](C)S[C@@H](C)[C@@H](C)S: 50.4 ± 2.2
- O=C(S)C(=O)Cl.O=C=C=CCCl → O=C(/C=C/CCl)OC(=S)C(=O)Cl: 2.9 ± 0.9
- O/C=C1\CN1.O=C=NNCBr → O/C=C1\CN1/C(O)=N\NCBr: 26.2 ± 0.8
- FC1=NCC1Br.O/C=C(\Cl)C=S → OC[C@@](Cl)(C=S)[C@@]1(F)N=C[C@H]1Br: 44.1 ± 0.9
- CNCNCO.NC1C=C1O → CNCNCO[C@@]1(O)C[C@H]1N: 40.3 ± 0.8
- C#CCOC.NC(=O)NO → C=C(COC)O/C(N)=N\O: 40.9 ± 0.7
- CC(=O)SS.O=C(Br)SCO → CC(=O)SSC(O)(Br)SCO: 41.7 ± 0.8
- C=C(C=S)OO.NC1=CCOS1 → C[C@@](C=S)(OO)[C@H]1COSC1=N: 30.7 ± 0.8
- CC(=S)N(C)O.CCC1=CC1O → CC[C@@]1(ON(C)C(C)=S)C[C@H]1O: 41.4 ± 0.8